Isomers, calculated energies in kcal/mol (gas phase, electronic energies; best shapes found; ±0.8 kcal/mol)

Cc1cc(C=C=O)n[nH]1  0.0
Cn1ccc(C=C=O)n1  5.7
CC1=NN=C(C=C=O)C1  17.2
CC1C=NN=C1C=C=O  22.0
CC1C=C(C=C=O)N=N1  26.1

NC1=CC(=O)NCC1(S)CS  0.0
NC1=CC(O)=NCC1(S)CS  9.2
N=C1C=C(O)NCC1(S)CS  15.8
NC1=CC(O)=[NH+]CC1([S-])CS  20.6
NC1=C[C@]2(O)NC[C@@]1(S)CS2  21.1
NCC(S)(CS)C(N)=C=C=O  44.4
NC1=C=C(O)NCC1(S)CS  50.7